Computed reactant, transition state and product (electronic energies, gas phase; machine-learned potential, ±3 kJ/mol)

F/C=C1/CCNOC1 → C=C(CF)CCN=O

Reactant (Å):
F -0.128 0.527 -2.984
C 0.663 0.166 -1.955
C 0.148 -0.210 -0.794
C 0.991 -0.605 0.375
C 0.620 0.278 1.579
N -0.754 0.783 1.510
O -1.566 -0.213 0.889
C -1.329 -0.232 -0.516
H 1.715 0.205 -2.200
H 2.054 -0.527 0.145
H 0.781 -1.647 0.618
H 0.731 -0.285 2.504
H 1.266 1.154 1.638
H -0.783 1.585 0.885
H -1.833 0.612 -0.996
H -1.789 -1.154 -0.875

Transition state (Å), 198 kJ/mol above it:
F -0.545 1.476 -2.173
C 0.273 0.945 -1.236
C 0.031 -0.397 -0.829
C 0.893 -0.822 0.324
C 0.731 0.256 1.440
N -0.434 1.125 1.144
O -1.508 0.468 1.145
C -1.161 -0.995 -1.049
H 1.285 1.328 -1.322
H 1.945 -0.892 0.048
H 0.571 -1.799 0.675
H 0.536 -0.199 2.407
H 1.606 0.902 1.505
H -0.166 1.555 0.067
H -1.869 -0.586 -1.755
H -1.401 -1.927 -0.563

Product (Å), at 42 kJ/mol:
F 0.061 1.257 -2.663
C 0.753 0.795 -1.564
C -0.050 -0.184 -0.764
C 0.605 -0.620 0.520
C 0.413 0.375 1.652
N -0.921 0.357 2.326
O -1.613 -0.584 2.032
C -1.240 -0.623 -1.170
H 1.670 0.323 -1.924
H 1.680 -0.743 0.363
H 0.212 -1.588 0.825
H 1.111 0.206 2.476
H 0.548 1.413 1.344
H 1.030 1.661 -0.959
H -1.675 -0.271 -2.092
H -1.795 -1.334 -0.576

Changing bonds at start, saddle and product (Å; atoms numbered as listed): N6-H14 1.02, 1.19, 4.04; O7-C8 1.43, 2.66, 3.22; C2-H14 3.49, 1.50, 1.09